Lowest calculated barriers found (electronic energies, gas phase; relative to separate molecules; products apart, ions in contact; closed-shell steps only)

reaction, barrier, reaction energy (kcal/mol)
NSC1=CNC[SiH2]1>>N.S=C1C=NC[SiH2]1,57.0 ± 0.5,9.8 ± 0.5
NSC1=CNC[SiH2]1>>C=[NH+]/C=C(\[SiH2-])SN,69.4 ± 2.1,60.2 ± 2.1
NSC1=CNC[SiH2]1>>C/[SiH]=C(\C=N)SN,82.1 ± 0.5,18.0 ± 0.5
C[C@@]1(NN)C=C[C@H]1Br>>C/C(=C\C=C\Br)NN,24.9 ± 0.6,-10.3 ± 0.6
C[C@@]1(NN)C=C[C@H]1Br>>C=C1C=CC1Br.NN,79.6 ± 0.6,23.9 ± 0.6
CS[C@@]12CC[C@@H]1OC2=O>>CSC(=C=O)CCC=O,37.6 ± 0.7,1.6 ± 0.6
CS[C@@]12CC[C@@H]1OC2=O>>CSC1=CCC1.O=C=O,43.3 ± 0.6,-12.0 ± 0.6
CS[C@@]12CC[C@@H]1OC2=O>>CS[C@]12O[C@H]1CCC2=O,69.3 ± 0.6,0.1 ± 0.6
BrC1N=NCN1.C/C=C(\C)N=S>>C/C=C(\C)NSN1CNC(Br)=N1,27.1 ± 2.2,-27.8 ± 2.2
BrC1N=NCN1.C/C=C(\C)N=S>>BrC1N=[NH+]CN1.C=C/C(C)=N\[S-],28.5 ± 2.2,9.1 ± 2.2